Calculated reactions (electronic energies, gas phase; closed-shell steps only)

{"reactant": "Cc1ccc(CCC(=O)O)cc1", "reactions_kcal_mol": [{"product": "CC1=CCC2(C=C1)CCC(=O)O2", "barrier": 67.5, "error": 0.5}, {"product": "CC1=C[C@H]2OC(=O)CC[C@@H]2C=C1", "barrier": 77.5, "error": 0.5}, {"product": "CCc1ccc(C)cc1.O=C=O", "barrier": 79.3, "error": 0.5, "type": "loss of carbon dioxide"}]}
{"reactant": "CC#CCCC(=O)O", "reactions_kcal_mol": [{"product": "C/C=C1\\CCC(=O)O1", "barrier": 61.7, "error": 0.4}, {"product": "CC#CCC.O=C=O", "barrier": 76.3, "error": 0.3, "type": "loss of carbon dioxide"}, {"product": "CC#CCC=C(O)O", "barrier": 78.8, "error": 0.3, "type": "[1,3] hydrogen shift"}, {"product": "CC#CCC=C=O.O", "barrier": 79.9, "error": 0.3, "type": "loss of water"}, {"product": "CC1=CCCC(=O)O1", "barrier": 80.1, "error": 0.3}, {"product": "CC1=C=CCC1(O)O", "barrier": 92.1, "error": 0.3}]}
{"reactant": "N#CCC(C(=O)O)C(F)F", "reactions_kcal_mol": [{"product": "N=C1CC(C(F)F)C(=O)O1", "barrier": 59.6, "error": 0.7}, {"product": "N#CCC(=C(O)O)C(F)F", "barrier": 73.4, "error": 0.7, "type": "[1,3] hydrogen shift"}, {"product": "N#CCCC(F)F.O=C=O", "barrier": 78.2, "error": 0.7, "type": "loss of carbon dioxide"}, {"product": "N#CC[C@H](F)[C@@H](F)C(=O)O", "barrier": 104.4, "error": 0.7}]}
{"reactant": "O=C(O)C(CBr)c1ccccc1", "reactions_kcal_mol": [{"product": "BrC/C=C1\\C=CC=CC1.O=C=O", "barrier": 54.5, "error": 0.9, "type": "loss of carbon dioxide"}, {"product": "BrC/C=C1/C=CC=CC1.O=C=O", "barrier": 60.4, "error": 0.9, "type": "loss of carbon dioxide"}, {"product": "OC(O)=C(CBr)c1ccccc1", "barrier": 73.4, "error": 0.8, "type": "[1,3] hydrogen shift"}, {"product": "BrCCc1ccccc1.O=C=O", "barrier": 75.8, "error": 0.8, "type": "loss of carbon dioxide"}, {"product": "O=C1O[C@H]2CC=CC=C2[C@@H]1CBr", "barrier": 80.1, "error": 0.9}, {"product": "OC1=C(CBr)[C@H]2C=CC=C[C@@H]2O1", "barrier": 94.8, "error": 2.2}]}